Calculated relative energies of isomers, kcal/mol (electronic energies, gas phase; best shapes found; ±0.3 kcal/mol)

| isomer | energy |
|---|---|
| O/N=C1/CC(O)NO1 | 0.0 |
| NO/C(CC=O)=N\O | 9.9 |
| [O-]C1C/C(=[NH+]/O)ON1 | 44.9 |

---

| isomer | energy |
|---|---|
| CC(=O)C(CO)CO | 0.0 |
| CC(O)=C(CO)CO | 12.2 |
| C=C(O)C(CO)CO | 16.5 |
| C[C@@]1(O)OC[C@H]1CO | 18.0 |